Computed activation energies (electronic energies, gas phase; relative to separate molecules; closed-shell steps only)

Reactant: CC(Br)Br.FB(F)F
Product: CC(F)Br.FB(F)Br
Barrier: 50.0 ± 0.8 kcal/mol

Reactant: CC(Br)Br.FB(F)F
Product: F.FB(F)CC(Br)Br
Barrier: 62.0 ± 0.6 kcal/mol

Reactant: CC(Br)Br.FB(F)F
Product: CC(Br)(Br)B(F)F.F
Barrier: 66.9 ± 0.6 kcal/mol


Reactant: C=CC=C.C=CCCBr
Product: BrCCC1CC=CCC1
Barrier: 24.9 ± 0.6 kcal/mol

Reactant: C=CC=C.C=CCCBr
Product: C=CCCC/C=C/CBr
Barrier: 35.1 ± 0.6 kcal/mol

Reactant: C=CC=C.C=CCCBr
Product: C=CC(C)C/C=C\CBr
Barrier: 37.7 ± 0.6 kcal/mol

Reactant: C=CC=C.C=CCCBr
Product: BrCC[C@H]1CC[C@@H]2C[C@H]12
Barrier: 61.8 ± 2.1 kcal/mol


Reactant: C#N.CCBr
Product: CC/N=C\Br
Barrier: 64.4 ± 0.4 kcal/mol

Reactant: C#N.CCBr
Product: CC(Br)C=N
Barrier: 92.8 ± 0.4 kcal/mol

Reactant: C#N.CCBr
Product: N=CCCBr
Barrier: 94.9 ± 0.4 kcal/mol


Reactant: O=C(O)CCCBr.c1ccoc1
Product: O=C(CCCBr)OC1CC=CO1
Barrier: 38.4 ± 0.8 kcal/mol

Reactant: O=C(O)CCCBr.c1ccoc1
Product: O=C(CCCBr)OC1C=COC1
Barrier: 39.6 ± 0.8 kcal/mol

Reactant: O=C(O)CCCBr.c1ccoc1
Product: O/C(=C\CCBr)OC1C=COC1
Barrier: 53.6 ± 0.8 kcal/mol